Calculated relative energies of isomers, kcal/mol (gas phase, electronic energies; best shapes found; from a machine-learned potential, ±0.5 kcal/mol)

| isomer | energy |
|---|---|
| NNC(=O)C(=O)F | 0.0 |
| N/N=C(/O)C(=O)F | 9.3 |
| OC1=NNC1(O)F | 35.5 |
| [O-]C1=N[NH2+]C1(O)F | 39.3 |